Calculated reactions (electronic energies, gas phase; relative to the pair in contact; products in contact)

reactant: Nc1ccc(/[CH:1]=C/[N+](=O)[O-])cc1.[F-:2]
product: Nc1ccc([CH:1](C=[N+]([O-])[O-])[F:2])cc1
bonds: formed C1–F2
barrier: 10.9 ± 0.9 kcal/mol
reaction energy: 0.4 ± 0.9 kcal/mol

reactant: Nc1ccc(/C=[CH:1]/[N+:2](=O)[O-])cc1.[F-:3]
product: Nc1ccc(/C=[CH:1]\[F:3])cc1.O=[N:2][O-]
bonds: broken C1–N2; formed C1–F3
barrier: 40.5 ± 1.0 kcal/mol
reaction energy: -0.7 ± 0.9 kcal/mol

reactant: Nc1ccc(/[CH:1]=[CH:2]/[N+:3]([O-])=[O:4])cc1.[F-:5]
product: Nc1ccc([C:1]#[C:2][N:3]=O)cc1.[FH:5].[OH-:4]
bonds: broken C1–H6, C2–H7, N3–O4; formed O4–H6, H7–F5
barrier: 90.7 ± 2.5 kcal/mol
reaction energy: 64.6 ± 2.2 kcal/mol

reactant: N#C[CH2:1]/C=C/[N+](=O)[O-].[F-:2]
product: N#C/[CH:1]=C/C=[N+]([O-])[O-].[FH:2]
bonds: broken C1–H3; formed H3–F2
barrier: 1.1 ± 0.6 kcal/mol
reaction energy: -16.2 ± 0.6 kcal/mol

reactant: N#CC/C=[CH:1]/[N+:2](=O)[O-].[F-:3]
product: N#CC/C=[CH:1]\[F:3].O=[N:2][O-]
bonds: broken C1–N2; formed C1–F3
barrier: 36.8 ± 0.6 kcal/mol
reaction energy: -0.8 ± 0.6 kcal/mol

reactant: C=CC/C=[CH:1]/[N+](=O)[O-].[F-:2]
product: C=CCC=[C:1]=[N+]([O-])[O-].[FH:2]
bonds: broken C1–H3; formed H3–F2
barrier: 12.7 ± 0.6 kcal/mol
reaction energy: 8.1 ± 0.6 kcal/mol

reactant: C=CC/C=[CH:1]/[N+:2](=O)[O-].[F-:3]
product: C=CC/C=[CH:1]\[F:3].O=[N:2][O-]
bonds: broken C1–N2; formed C1–F3
barrier: 34.6 ± 0.6 kcal/mol
reaction energy: -4.8 ± 0.7 kcal/mol

reactant: C=CC/[CH:1]=[CH:2]/[N+:3](=O)[O-].[F-:4]
product: C=CC[C:1]#[CH:2].O=[N:3][O-].[FH:4]
bonds: broken C1–H5, C2–N3; formed H5–F4
barrier: 35.1 ± 0.6 kcal/mol
reaction energy: -1.7 ± 0.7 kcal/mol

reactant: C=CC/[CH:1]=[CH:2]/[N+:3](=O)[O-:4].[F-:5]
product: C=CC[C:1]#[C:2][N:3]=O.[FH:5].[OH-:4]
bonds: broken C1–H6, C2–H7, N3–O4; formed O4–H6, H7–F5
barrier: 95.7 ± 2.2 kcal/mol
reaction energy: 69.0 ± 2.1 kcal/mol

reactant: C#C[CH2:1]/C=C/[N+](=O)[O-].[F-:2]
product: C#C/[CH:1]=C/C=[N+]([O-])[O-].[FH:2]
bonds: broken C1–H3; formed H3–F2
barrier: 2.6 ± 0.6 kcal/mol
reaction energy: -15.7 ± 0.6 kcal/mol

reactant: C#CC/C=[CH:1]/[N+:2](=O)[O-].[F-:3]
product: C#CC/C=[CH:1]\[F:3].O=[N:2][O-]
bonds: broken C1–N2; formed C1–F3
barrier: 35.9 ± 0.7 kcal/mol
reaction energy: -3.5 ± 0.6 kcal/mol

reactant: O=[N+]([O-])/C=C/[CH2:1]CO.[F-:2]
product: [FH:2].[O-][N+]([O-])=C/C=[CH:1]\CO
bonds: broken C1–H3; formed H3–F2
barrier: 6.6 ± 0.6 kcal/mol
reaction energy: 0.7 ± 0.6 kcal/mol

reactant: O=[N+:2]([O-])/[CH:1]=C/CCO.[F-:3]
product: O=[N:2][O-].OCC/C=[CH:1]\[F:3]
bonds: broken C1–N2; formed C1–F3
barrier: 45.1 ± 0.6 kcal/mol
reaction energy: 5.7 ± 0.6 kcal/mol

reactant: O=[N+]([O-])/C=C/C[CH2:1][OH:2].[F-:3]
product: O=[N+]([O-])/C=C/C[CH2:1][F:3].[OH-:2]
bonds: broken C1–O2; formed C1–F3
barrier: 48.5 ± 0.6 kcal/mol
reaction energy: 32.6 ± 0.6 kcal/mol

reactant: O=[N+]([O-])C=[CH2:1].[F-:2]
product: [O-][N+]([O-])=C[CH2:1][F:2]
bonds: formed C1–F2
barrier: 5.2 ± 0.4 kcal/mol
reaction energy: -9.5 ± 0.4 kcal/mol

reactant: C=[CH:1][N+:2](=O)[O-].[F-:3]
product: C=[CH:1][F:3].O=[N:2][O-]
bonds: broken C1–N2; formed C1–F3
barrier: 16.6 ± 0.4 kcal/mol
reaction energy: -10.5 ± 0.4 kcal/mol